Easiest reactions found, calculated (electronic energies, gas phase; reactants and products apart; closed-shell steps only)

**C[C@@H]1[C@@H](N)C[C@@]1(O)S**

| product | reaction energy (kJ/mol) | barrier (kJ/mol) |
|---|---|---|
| C[C@H]1C(=S)C[C@@H]1N.O | 48 ± 2 | 175 ± 2 |
| C[C@H]1C(=O)C[C@@H]1N.S | 39 ± 2 | 203 ± 2 |
| CCC(N)CC(O)=S | -77 ± 2 | 254 ± 2 |
| C[C@H](N)[C@@H](C)C(O)=S | -80 ± 2 | 257 ± 2 |
| CCC(O)(S)CC=N | -29 ± 2 | 373 ± 2 |

**C=C[C@@]1(N)COC[C@@](C)(O)O1**

| product | reaction energy (kJ/mol) | barrier (kJ/mol) |
|---|---|---|
| C=CC(N)(O)COCC(C)=O | 17 ± 3 | 196 ± 3 |
| C=CC(=N)OC(C)(O)COC | 25 ± 3 | 448 ± 3 |

**C/C=C\C1=COC(O)P1O**

| product | reaction energy (kJ/mol) | barrier (kJ/mol) |
|---|---|---|
| C=C/C=C1\COC(O)P1O | 12 ± 3 | 159 ± 3 |
| C/C=C\C(=C\O)P(O)C=O | 21 ± 3 | 196 ± 3 |
| C/C=C\C(COC=O)=P/O | -9 ± 3 | 251 ± 3 |

**C=CC(F)N=C**

| product | reaction energy (kJ/mol) | barrier (kJ/mol) |
|---|---|---|
| C#N.C/C=C/F | 19 ± 2 | 205 ± 2 |
| F[C@@H]1[C@@H]2CCN12 | 83 ± 2 | 221 ± 2 |
| C=N/C=C/CF | 7 ± 2 | 231 ± 2 |
| C=C[C-](F)[NH+]=C | 114 ± 2 | 283 ± 2 |
| C#C.C/N=C\F | 142 ± 2 | 290 ± 2 |
| C=C1C(F)N1C | 101 ± 2 | 332 ± 2 |

**CC#CN1C([O-])=C=[S+]N1C.C[C@@H]1C2=C[C@@H]21**

| product | reaction energy (kJ/mol) | barrier (kJ/mol) |
|---|---|---|
| CC1=C(N2C([O-])=C=[S+]N2C)[C@@]12C=C[C@@H]2C | -266 ± 4 | 43 ± 5 |
| C=C=C([C@@H]1[C@H]2[C@@H](C)[C@@H]12)N1C([O-])=C=[S+]N1C | -244 ± 4 | 79 ± 4 |

**C/C=C/C(F)=C=C(O)F**

| product | reaction energy (kJ/mol) | barrier (kJ/mol) |
|---|---|---|
| C/C=C/C#CC(=O)F.F | -46 ± 3 | 102 ± 3 |
| CC1C=C(F)/C1=C(\O)F | -26 ± 3 | 149 ± 3 |
| C/C=C/C(F)=C\C(=O)F | -184 ± 3 | 160 ± 3 |
| C/C=C/C(F)=C=C=O.F | -13 ± 3 | 179 ± 3 |
| CC(O)/C=C(/F)C#CF | 91 ± 3 | 259 ± 3 |

**CCC(=O)N(C)CC=O**

| product | reaction energy (kJ/mol) | barrier (kJ/mol) |
|---|---|---|
| C/C=C1\OC(O)CN1C | 62 ± 3 | 255 ± 3 |
| CCC1OC(=O)CN1C | -16 ± 3 | 277 ± 3 |
| C=CO.C=NC(=O)CC | 139 ± 3 | 281 ± 3 |
| CCC(=O)N(C)/C=C/O | 34 ± 3 | 296 ± 3 |
| CC1OCCN(C)C1=O | -13 ± 3 | 358 ± 9 |
| C=O.C=[N+](C)/C([O-])=C/C | 294 ± 3 | 360 ± 9 |
| C=NCC=O.CCC=O | 163 ± 3 | 377 ± 3 |
| CC/C(O)=N\C.[C]1CO1 | 378 ± 3 | 392 ± 3 |
| C/N=C\C=O.CCC=O | 172 ± 3 | 397 ± 3 |

**CCC1=C(C)CC1C[SiH3]**

| product | reaction energy (kJ/mol) | barrier (kJ/mol) |
|---|---|---|
| C=C(C)/C(=C/C[SiH3])CC | -30 ± 3 | 148 ± 3 |
| C=CC[SiH3].CC#CCC | 130 ± 3 | 345 ± 9 |
| CC[C@@]12[C@@H]([C@@H]1C)[C@@H]2C[SiH3] | 85 ± 3 | 347 ± 3 |
| CC=C=C(C)CCC[SiH3] | 34 ± 3 | 428 ± 3 |

**CC(C)(C)[O+]=C=NCC(F)F**

| product | reaction energy (kJ/mol) | barrier (kJ/mol) |
|---|---|---|
| CC(F)(F)N=C=[O+]C(C)(C)C | 2 ± 3 | 302 ± 3 |

**CCC(C)(S)/C=C(\F)C=O**

| product | reaction energy (kJ/mol) | barrier (kJ/mol) |
|---|---|---|
| CC[C@@]1(C)S[C@H]1/C(F)=C\O | 6 ± 3 | 159 ± 3 |
| CC[C@@]1(C)S[C@H]1[C@@H](F)C=O | -12 ± 3 | 248 ± 3 |
| CC[C@@]1(C)S[C@@H]1[C@H](F)C=O | -13 ± 3 | 258 ± 3 |
| C[C@@H]1[C@@H](/C(F)=C\O)[C@@]1(C)S | 65 ± 3 | 269 ± 3 |
| CC.CC(=S)/C=C(\F)C=O | 66 ± 3 | 324 ± 3 |
| C=C(F)C=O.CCC(C)=S | 77 ± 3 | 343 ± 3 |
| CCC(C)(S)C=C=C=O.F | 100 ± 3 | 379 ± 3 |
| C[C@@]1(S)CC[C@](F)(C=O)C1 | -82 ± 3 | 436 ± 3 |

**N/C(=C\O[SiH3])C(N)S**

| product | reaction energy (kJ/mol) | barrier (kJ/mol) |
|---|---|---|
| N[C@@H]1S[C@@]1(N)CO[SiH3] | -9 ± 2 | 127 ± 2 |
| N/C(=C\O[SiH3])C([NH3+])[S-] | 68 ± 2 | 127 ± 2 |
| N=C/C(N)=C/O[SiH3].S | 45 ± 2 | 129 ± 2 |
| N[C@H](/C=[O+]/[SiH2-])[C@@H](N)S | 222 ± 9 | 307 ± 3 |

**C=NC(OCCl)C(=O)S**

| product | reaction energy (kJ/mol) | barrier (kJ/mol) |
|---|---|---|
| C=NC(OCCl)C(O)=S | 12 ± 3 | 142 ± 3 |
| C/N=C\OCCl.O=C=S | -60 ± 3 | 171 ± 3 |
| SC1(OCCl)C=NCO1 | 0 ± 3 | 179 ± 3 |